Computed reactions, easiest found (gas phase, no zero-point energy; reactants and products apart; closed-shell steps only)

{
  "reactant": "C=NN1COCC1(N)P",
  "reactions_ev": [
    {
      "product": "C=NNCOCC(N)=P",
      "barrier": 1.94,
      "reaction_energy": 0.14,
      "error": 0.03
    },
    {
      "product": "C=NN1COCC1=N.P",
      "barrier": 2.14,
      "reaction_energy": 0.47,
      "error": 0.03
    },
    {
      "product": "C/N=N\\COCC(=N)P",
      "barrier": 2.44,
      "reaction_energy": 0.81,
      "error": 0.03
    },
    {
      "product": "C#N.NC1(P)COCN1",
      "barrier": 2.54,
      "reaction_energy": -0.53,
      "error": 0.03,
      "type": "loss of hydrogen cyanide"
    },
    {
      "product": "C=NNCOCC(=N)P",
      "barrier": 2.62,
      "reaction_energy": 0.33,
      "error": 0.03
    }
  ]
}

{
  "reactant": "C[SiH](SN)C(C)(Cl)Cl",
  "reactions_ev": [
    {
      "product": "C[Si-](S[NH3+])C(C)(Cl)Cl",
      "barrier": 2.03,
      "reaction_energy": 1.88,
      "error": 0.03,
      "type": "[1,3] hydrogen shift"
    },
    {
      "product": "C=C(Cl)[SiH](C)SN.Cl",
      "barrier": 2.24,
      "reaction_energy": 0.73,
      "error": 0.03,
      "type": "loss of hydrogen chloride"
    },
    {
      "product": "C[SiH](N)SC(C)(Cl)Cl",
      "barrier": 2.52,
      "reaction_energy": -1.14,
      "error": 0.09
    },
    {
      "product": "C/C(Cl)=[Si](/C)SN.Cl",
      "barrier": 3.05,
      "reaction_energy": 1.62,
      "error": 0.09,
      "type": "loss of hydrogen chloride"
    },
    {
      "product": "C.CC(Cl)(Cl)[SiH]1NS1",
      "barrier": 3.05,
      "reaction_energy": 0.95,
      "error": 0.02,
      "type": "loss of methane"
    }
  ]
}

{
  "reactant": "CS[C@@H]1C=C[C@@H](C)C(Br)=C1F",
  "reactions_ev": [
    {
      "product": "C=S.C[C@@H]1C=CC=C(F)[C@@H]1Br",
      "barrier": 1.92,
      "reaction_energy": 1.11,
      "error": 0.03
    }
  ]
}

{
  "reactant": "C#C/C=C/N(C)NC=C",
  "reactions_ev": [
    {
      "product": "C#CC(/C=N/C)CC=N",
      "barrier": 1.32,
      "reaction_energy": -1.11,
      "error": 0.03,
      "type": "[3,3] sigmatropic shift"
    },
    {
      "product": "C#CC(/C=N\\C)CC=N",
      "barrier": 1.69,
      "reaction_energy": -0.93,
      "error": 0.03,
      "type": "[3,3] sigmatropic shift"
    },
    {
      "product": "C#CC=C=NC.CC=N",
      "barrier": 2.33,
      "reaction_energy": 0.04,
      "error": 0.03
    },
    {
      "product": "C#C/C=C/N(C)/N=C/C",
      "barrier": 2.6,
      "reaction_energy": -0.38,
      "error": 0.03,
      "type": "[1,3] hydrogen shift"
    }
  ]
}

{
  "reactant": "C=C(C)[C@@H](C=O)[C@@H](N)N=O",
  "reactions_ev": [
    {
      "product": "C/C(=C/C=O)CO/N=C\\N",
      "barrier": 1.12,
      "reaction_energy": -0.76,
      "error": 0.03,
      "type": "[3,3] sigmatropic shift"
    },
    {
      "product": "C=C(C)/C(=C/[O-])C(N)[NH+]=O",
      "barrier": 1.68,
      "reaction_energy": 0.55,
      "error": 0.03,
      "type": "[1,3] hydrogen shift"
    },
    {
      "product": "CC(C)=CC=O.N=CN=O",
      "barrier": 1.87,
      "reaction_energy": 0.83,
      "error": 0.09
    },
    {
      "product": "C=C(C)/C=C/O.N=CN=O",
      "barrier": 1.91,
      "reaction_energy": 1.19,
      "error": 0.09
    },
    {
      "product": "C=C(C)C=C=O.N/C=N\\O",
      "barrier": 2.22,
      "reaction_energy": -0.17,
      "error": 0.03
    },
    {
      "product": "C=C1C[C@@H](O)[C@H]1[C@@H](N)N=O",
      "barrier": 2.58,
      "reaction_energy": 0.54,
      "error": 0.03
    }
  ]
}

{
  "reactant": "CCC(C#CF)N=N",
  "reactions_ev": [
    {
      "product": "CCC=C=CF.N#N",
      "barrier": 0.34,
      "reaction_energy": -2.95,
      "error": 0.02,
      "type": "loss of nitrogen"
    }
  ]
}

{
  "reactant": "CCOC(C)C(C)(C)F",
  "reactions_ev": [
    {
      "product": "C=C(C)C(C)OCC.F",
      "barrier": 2.47,
      "reaction_energy": 0.73,
      "error": 0.03,
      "type": "loss of hydrogen fluoride"
    },
    {
      "product": "CCOC(C)=C(C)C.F",
      "barrier": 2.65,
      "reaction_energy": 0.71,
      "error": 0.03,
      "type": "loss of hydrogen fluoride"
    },
    {
      "product": "C=CC(C)(C)F.CCO",
      "barrier": 3.08,
      "reaction_energy": 0.85,
      "error": 0.03,
      "type": "loss of ethanol"
    },
    {
      "product": "CCOC(C)(C)C(C)F",
      "barrier": 3.25,
      "reaction_energy": 0.1,
      "error": 0.03
    },
    {
      "product": "CC.CC(=O)C(C)(C)F",
      "barrier": 3.82,
      "reaction_energy": 0.02,
      "error": 0.09,
      "type": "loss of ethane"
    }
  ]
}

{
  "reactant": "C=CC(C)(C)CC(C)SC",
  "reactions_ev": [
    {
      "product": "C=C(C)SC.CC=C(C)C",
      "barrier": 2.35,
      "reaction_energy": 0.67,
      "error": 0.03
    },
    {
      "product": "C=CCC(C)(C)C=C.CS",
      "barrier": 3.06,
      "reaction_energy": 0.98,
      "error": 0.03,
      "type": "loss of methanethiol"
    }
  ]
}

{
  "reactant": "CC(C)O[C@@H]1C[C@@H]1N",
  "reactions_ev": [
    {
      "product": "C=C(CN)OC(C)C",
      "barrier": 2.72,
      "reaction_energy": -0.6,
      "error": 0.03
    },
    {
      "product": "CC(C)OC(C)C=N",
      "barrier": 3.2,
      "reaction_energy": -0.66,
      "error": 0.02
    }
  ]
}

{
  "reactant": "O=NOC(=C=NBr)N(F)Cl",
  "reactions_ev": [
    {
      "product": "N#CC(=O)N(F)Cl.O=NBr",
      "barrier": 0.18,
      "reaction_energy": -1.84,
      "error": 0.09
    }
  ]
}

{
  "reactant": "C=C(C(=O)C(C)=O)C(=S)C=O",
  "reactions_ev": [
    {
      "product": "CC(=O)C(=O)/C(C)=C1\\SC1=O",
      "barrier": 1.93,
      "reaction_energy": 0.12,
      "error": 0.03
    },
    {
      "product": "C=C1[C-]2C3OC1(C(C)=O)O[S+]23",
      "barrier": 2.51,
      "reaction_energy": 2.48,
      "error": 0.04
    },
    {
      "product": "C=C([C]S)C(=O)C(C)=O.[C-]#[O+]",
      "barrier": 2.62,
      "reaction_energy": 2.02,
      "error": 0.04,
      "type": "loss of carbon monoxide"
    },
    {
      "product": "CC1=C(C=O)SCC(=O)C1=O",
      "barrier": 2.84,
      "reaction_energy": -0.61,
      "error": 0.09
    },
    {
      "product": "CC(=O)C(=O)CC1=C(C=O)S1",
      "barrier": 3.04,
      "reaction_energy": 1.33,
      "error": 0.04
    }
  ]
}

{
  "reactant": "CSN(O)C=O.N=NC1CCO1",
  "reactions_ev": [
    {
      "product": "CSN(O)C(O)N/N=C1/CCO1",
      "barrier": 1.68,
      "reaction_energy": -0.74,
      "error": 0.04,
      "type": "addition"
    }
  ]
}